Isomers by computed energy, kcal/mol (gas phase, electronic energies; best shapes found)

isomer,energy
CC1=NC(C)C=C1C#N,0.0
C=C/C=C(\C#N)C(C)=N,16.4 ± 0.6
CC#C/C(C#N)=C(/C)N,24.5 ± 0.6
CC=C=C(C#N)C(C)=N,31.4 ± 0.6

isomer,energy
CCP1(F)=C(C)SNCS1,0.0
CCP1SCNSC1(C)F,1.8 ± 0.7
C=NSC(C)(F)P(S)CC,17.2 ± 0.7
CCP1SC[NH+]([S-])C1(C)F,21.0 ± 0.7
CCPC(C)(F)SNC=S,21.0 ± 0.7
CCP1[NH+](C[S-])SC1(C)F,38.8 ± 0.7

isomer,energy
C=C(N)C(CC)NC#N,0.0
CCCC(=N)CN=C=N,3.4 ± 0.6
CC/C=C(/N)CN=C=N,7.1 ± 0.6
CCCC1(N)CN1C#N,13.1 ± 0.6
C/C=C\C1(N)CN1C=N,26.4 ± 0.6
CC/C=C1\CN=C([NH-])[NH2+]1,27.1 ± 0.6

isomer,energy
CP[SiH2]C(/N=C/SN)NCO,0.0
CP[SiH2]C1NCOCN1SN,0.6 ± 0.8
CPC1NCON(CSN)[SiH2]1,18.9 ± 0.8
CP[SiH2]C1NCON1CSN,33.1 ± 0.8
C=NC([SiH2]PC)N(O)CSN,40.0 ± 0.8

isomer,energy
C=CN1COC(=S)C1Cl,0.0
C=C(Cl)N(C=O)CC=S,0.9 ± 0.6
C=C(Cl)N1COC(=S)C1,2.1 ± 0.6
C=C1OCN=C(Cl)CS1,4.0 ± 0.6
C=C(Cl)N(C=C=S)CO,27.3 ± 0.6

isomer,energy
O=C=NC1=NOC1(F)C(=O)F,0.0
N#CC1(F)ON(C(=O)F)C1=O,4.5 ± 0.8
N#CC(F)(ON=C=O)C(=O)F,5.9 ± 0.8
N#C/C(F)=C(/F)OC(=O)N=O,35.7 ± 2.1
O=NC(=O)N=C=C(F)C(=O)F,37.1 ± 2.1